Calculated start, saddle point and product (gas phase, no zero-point energy; machine-learned potential, ±0.5 kcal/mol)

C#CC1=CSC1=O → C#CC(=C=O)C=S (ring opening)

9
reactant, positions in Å
C 2.12 0.79 0.99
C 1.06 0.43 0.55
C -0.16 -0.02 0.01
C -1.47 0.21 0.30
S -2.28 -0.78 -0.91
C -0.41 -0.95 -1.14
O 0.24 -1.56 -1.91
H 3.06 1.11 1.38
H -1.93 0.81 1.06

9
transition state, 6.6 kcal/mol above the reactant
C 2.03 0.85 1.06
C 1.03 0.42 0.54
C -0.15 -0.08 -0.07
C -1.50 0.13 0.21
S -2.53 -0.69 -0.80
C -0.11 -0.96 -1.16
O 0.36 -1.62 -1.98
H 2.91 1.23 1.52
H -1.82 0.78 1.02

9
product, +3.0 kcal/mol relative to the reactant
C 1.89 0.92 1.16
C 0.99 0.41 0.54
C -0.10 -0.17 -0.18
C -1.49 0.06 0.12
S -2.74 -0.60 -0.68
C 0.18 -0.99 -1.21
O 0.44 -1.69 -2.08
H 2.69 1.37 1.70
H -1.65 0.73 0.96

Changing bonds at start, saddle and product (Å; atoms numbered as listed): S5–C6 1.89, 2.47, 3.00